Computed reactions and barriers (electronic energies, gas phase; products apart; from a machine-learned potential, ±0.3 kcal/mol)

O=[C:1]([Br:2])[NH:3]P>>O=[C:1]=[N:3]P.[BrH:2]
broken C1-Br2, N3-H4; formed Br2-H4
Ea = 33.5 kcal/mol, ΔE 11.9 kcal/mol

BrC(=[O:1])[NH:2][PH2:3]>>BrC([O:1][PH2:3])=[NH:2]
broken N2-P3; formed O1-P3
Ea = 40.5 kcal/mol, ΔE 17.3 kcal/mol

P[NH:2]C(Br)=[O:1]>>P/[N:2]=C(\Br)[OH:1]
broken N2-H3; formed O1-H3
Ea = 53.0 kcal/mol, ΔE 17.4 kcal/mol

O=[C:1](N[PH2:3])[Br:2]>>O=[CH:1]N[PH:3][Br:2]
broken C1-Br2, P3-H4; formed C1-H4, Br2-P3
Ea = 75.1 kcal/mol, ΔE -14.3 kcal/mol